Easiest computed reactions found for COCC1CO1, by partner (gas phase, no zero-point energy; relative to the pair in contact; products in contact)

| partner | products | barrier (kJ/mol) | reaction energy (kJ/mol) |
|---|---|---|---|
| cyanomethanide | COCC([O-])CCC#N | 52 ± 3 | -147 ± 3 |
| dihydrogen phosphate | COCC(C[O-])OP(=O)(O)O | 119 ± 3 | +64 ± 3 |
| chloride | COCC(Cl)C[O-] | 105 ± 2 | +71 ± 2 |
| methoxide | COCC([O-])COC | 38 ± 1 | -99 ± 1 |
| hydroxide | COCC1[CH-]O1.O | 57 ± 1 | +53 ± 1 |
| borohydride | B.COCC(C)[O-] | 80 ± 2 | +20 ± 2 |